Isomers by computed energy, kcal/mol (gas phase, no zero-point energy; best shapes found; ±0.3 kcal/mol)

C=CC(=O)OC=O  0.0
O=C1O[C@H]2C[C@@H]1O2  22.4
O=C(O)C1C=CO1  23.9
O=CCC1OC1=O  25.4